Calculated start, saddle point and product (gas phase, electronic energies; machine-learned potential, ±0.06 eV)

C[C@@H]1O[C@H]2C[C@@]12F → C/C=C(\F)CC=O

14
reactant, positions in Å
C -1.603 0.238 -1.052
C -0.665 -0.450 -0.100
O -0.634 0.233 1.194
C 0.713 0.648 0.973
C 1.620 -0.558 0.864
C 0.800 -0.126 -0.299
F 1.326 0.166 -1.509
H -1.320 1.281 -1.174
H -1.579 -0.250 -2.026
H -2.618 0.190 -0.662
H -0.906 -1.507 0.027
H 1.022 1.630 1.291
H 1.389 -1.464 1.409
H 2.666 -0.300 0.774

14
transition state, 1.69 eV above the reactant
C -1.551 0.115 -1.217
C -0.602 -0.437 -0.200
O -0.580 0.632 0.985
C 0.650 0.591 1.422
C 1.544 -0.416 0.774
C 0.822 -0.546 -0.548
F 1.196 0.421 -1.466
H -1.202 1.080 -1.573
H -1.595 -0.568 -2.065
H -2.548 0.222 -0.797
H -0.958 -1.341 0.292
H 0.928 1.404 2.082
H 1.532 -1.358 1.326
H 2.572 -0.069 0.695

14
product, -1.50 eV relative to the reactant
C -1.350 -0.635 -1.907
C -0.549 -0.772 -0.654
O -0.193 1.784 1.962
C 0.780 1.080 2.037
C 1.169 0.039 1.009
C 0.361 0.097 -0.236
F 0.644 1.197 -0.968
H -1.032 0.231 -2.481
H -1.254 -1.522 -2.532
H -2.407 -0.517 -1.670
H -0.721 -1.628 -0.016
H 1.463 1.149 2.901
H 1.066 -0.940 1.480
H 2.230 0.168 0.786

Bond lengths, start to saddle to product (Å; atoms in order): C2-O3 1.46, 1.60, 3.67; C4-C6 1.49, 2.28, 2.51